Computed reactant, transition state and product (gas phase, no zero-point energy; from a machine-learned potential, ±2 kJ/mol)

CC1=NCCOC1F → CC1=COCC=N1.F (loss of hydrogen fluoride)

16
reactant, positions in Å
C 1.091 1.366 1.552
C 0.332 0.450 0.654
N 0.294 -0.807 0.862
C -0.507 -1.542 -0.116
C -0.187 -1.075 -1.519
O -0.327 0.345 -1.667
C -0.426 1.065 -0.507
F -1.765 1.149 -0.109
H 0.423 2.120 1.971
H 1.547 0.797 2.356
H 1.866 1.893 0.994
H -0.282 -2.603 -0.031
H -1.566 -1.400 0.104
H 0.845 -1.332 -1.764
H -0.851 -1.535 -2.248
H -0.115 2.082 -0.730

16
transition state, 249 kJ/mol above the reactant
C 1.192 1.371 1.503
C 0.525 0.456 0.527
N 0.312 -0.802 0.800
C -0.491 -1.464 -0.129
C -0.116 -1.110 -1.528
O -0.388 0.340 -1.680
C -0.170 1.002 -0.609
F -2.145 0.384 0.193
H 0.474 2.084 1.910
H 1.590 0.775 2.318
H 2.005 1.933 1.044
H -0.622 -2.522 0.062
H -1.555 -0.705 0.086
H 0.950 -1.224 -1.743
H -0.723 -1.586 -2.289
H -0.466 2.042 -0.659

16
product, +6 kJ/mol relative to the reactant
C 0.689 1.547 1.285
C 0.261 0.693 0.141
N -0.437 -0.491 0.462
C -0.567 -1.363 -0.466
C 0.094 -1.145 -1.792
O -0.032 0.223 -2.159
C 0.365 1.045 -1.150
F -1.556 -0.792 2.826
H -0.156 1.756 1.941
H 1.449 1.045 1.881
H 1.101 2.488 0.925
H -1.162 -2.247 -0.270
H -1.153 -0.682 1.974
H 1.159 -1.401 -1.721
H -0.366 -1.726 -2.584
H 0.680 2.021 -1.487

Bond lengths, start to saddle to product (Å; atoms in order): C4–H13 1.09, 1.32, 2.60; C7–F8 1.40, 2.22, 4.78; F8–H13 2.57, 1.24, 0.95